Easiest reactions found, calculated (gas phase, no zero-point energy; reactants and products apart; closed-shell steps only; machine-learned potential)

reactant: C=P(C)(C)C
product: C.C=P(=C)C
reaction energy: 29 ± 1 kcal/mol
barrier: 82 ± 1 kcal/mol

reactant: C=P(C)(C)C
product: C[PH]1(C)CC1
reaction energy: 34 ± 1 kcal/mol
barrier: 92 ± 2 kcal/mol

reactant: C=P(C)(C)C
product: CC=[PH](C)C
reaction energy: 14 ± 1 kcal/mol
barrier: 123 ± 2 kcal/mol

reactant: C/C(C#CN)=C(/N)S
product: C/C(C#CN)=C(/[NH3+])[S-]
reaction energy: 17 ± 1 kcal/mol
barrier: 32 ± 1 kcal/mol

reactant: C/C(C#CN)=C(/N)S
product: CC(=C=CN)C(=N)S
reaction energy: -6 ± 1 kcal/mol
barrier: 38 ± 1 kcal/mol

reactant: C/C(C#CN)=C(/N)S
product: C/C(=C\[C]N)C(=N)S
reaction energy: 14 ± 1 kcal/mol
barrier: 42 ± 1 kcal/mol

reactant: C/C(C#CN)=C(/N)S
product: CC(C#CN)C(N)=S
reaction energy: -11 ± 1 kcal/mol
barrier: 45 ± 1 kcal/mol

reactant: C/C(C#CN)=C(/N)S
product: CC(=C=N)C#CN.S
reaction energy: 31 ± 1 kcal/mol
barrier: 70 ± 1 kcal/mol

reactant: C/C(C#CN)=C(/N)S
product: C/C(=C\C=N)C(=N)S
reaction energy: -19 ± 1 kcal/mol
barrier: 71 ± 1 kcal/mol

reactant: C=C(C)O/C(=N/OC#N)SS
product: CC1(C)O/C(=N/OC#N)SS1
reaction energy: -21 ± 1 kcal/mol
barrier: 38 ± 1 kcal/mol

reactant: C=C(C)O/C(=N/OC#N)SS
product: C=C=C.N#CO/N=C(/O)SS
reaction energy: 29 ± 1 kcal/mol
barrier: 67 ± 1 kcal/mol

reactant: CC1(C)CS1.OP1CC=C1Cl
product: C/C=C(/Cl)P([O-])[S+]1CC1(C)C
reaction energy: -15 ± 1 kcal/mol
barrier: 61 ± 1 kcal/mol

reactant: C=N[C@@]1(C)[C@H](C)OCN1C
product: C/N=C(/C)C(C)O/C=N/C
reaction energy: -3 ± 1 kcal/mol
barrier: 34 ± 1 kcal/mol

reactant: C=N[C@@]1(C)[C@H](C)OCN1C
product: C=COCN(C)/C(C)=N/C
reaction energy: 5 ± 1 kcal/mol
barrier: 56 ± 1 kcal/mol

reactant: C=N[C@@]1(C)[C@H](C)OCN1C
product: C=NCOC(C)/C(C)=N/C
reaction energy: 7 ± 1 kcal/mol
barrier: 57 ± 1 kcal/mol

reactant: C=N[C@@]1(C)[C@H](C)OCN1C
product: C=CC(C)(N=C)N(C)CO
reaction energy: 15 ± 1 kcal/mol
barrier: 68 ± 1 kcal/mol

reactant: C=N[C@@]1(C)[C@H](C)OCN1C
product: C=NC(C)(CC)N(C)C=O
reaction energy: -15 ± 1 kcal/mol
barrier: 88 ± 2 kcal/mol

reactant: C=CC1=CSCC1(C)C
product: C=CC1[C]SCC1(C)C
reaction energy: 46 ± 1 kcal/mol
barrier: 67 ± 1 kcal/mol

reactant: C=CC1=CSCC1(C)C
product: C=C[C@@]12CSC[C@]1(C)C2
reaction energy: 9 ± 1 kcal/mol
barrier: 82 ± 2 kcal/mol

reactant: C=CC1=CSCC1(C)C
product: C=CC(=C)C(C)(C)C=S
reaction energy: 22 ± 1 kcal/mol
barrier: 94 ± 2 kcal/mol

reactant: C=CC1=CSCC1(C)C
product: CC12CCCC1=CSC2
reaction energy: -11 ± 1 kcal/mol
barrier: 103 ± 1 kcal/mol